Calculated reaction energies (gas phase, no zero-point energy; products apart; closed-shell steps only)

Reactions of NC[C@H]1C[C@H](CCl)O1

| product | reaction energy (kcal/mol) | kind |
|---|---|---|
| C=CCN.O=CCCl | 12.4 ± 0.6 | retro-[2+2] cycloaddition |
| C=CCCl.NCC=O | 9.1 ± 0.6 | retro-[2+2] cycloaddition |

Reactions of CC(=C=O)C(C)(C#N)N=S

| product | reaction energy (kcal/mol) | kind |
|---|---|---|
| CC#COS/N=C(/C)C#N | 22.8 ± 2.1 | [3,3] sigmatropic shift |
| CC(=C=O)c1nsnc1C | -50.6 ± 2.1 |  |
| C=C1C(=O)N2SN=CC12C | -22.5 ± 2.1 |  |
| C[C@H]1C(=O)C[C@@]1(C#N)N=S | -3.3 ± 2.1 |  |

Reactions of O[C@]12C[C@H]1C=C2F

| product | reaction energy (kcal/mol) | kind |
|---|---|---|
| OC1=C(F)C=CC1 | -47.0 ± 0.5 | ring opening |
| C=C1C=CC1(O)F | -26.6 ± 0.5 |  |

Reactions of C=C1[C@H](O)C=N[C@@]1(C)Cl

| product | reaction energy (kcal/mol) | kind |
|---|---|---|
| C=C1N=CC(O)C1=C.Cl | 15.6 ± 0.6 | loss of hydrogen chloride |
| C[C@@]1(Cl)N=C[C@H]2O[C@]21C | 7.5 ± 0.6 |  |
| C[C@@]12C[C@]1(Cl)[C@H](O)C=N2 | 7.6 ± 0.6 |  |

Reactions of CC(C)C1(O)CP1

| product | reaction energy (kcal/mol) | kind |
|---|---|---|
| CC(C)C(=O)CP | -12.3 ± 0.5 |  |
| CPC(=O)C(C)C | -13.6 ± 0.5 |  |
| CC(C)C1=PC1.O | 20.1 ± 0.5 | loss of water |
| CC(C)C1=CP1.O | 27.2 ± 0.5 | loss of water |
| CC(C)=C1CP1.O | 17.9 ± 0.5 | loss of water |

Reactions of CCCN(CCl)C(C)C

| product | reaction energy (kcal/mol) | kind |
|---|---|---|
| C=NCCC.CC(C)Cl | 16.4 ± 0.6 |  |
| C=CC.CC(C)NCCl | 17.3 ± 0.6 | loss of propene |
| C.C=CN(CCl)CCC | 18.0 ± 0.6 | loss of methane |

Reactions of CC[C@H]1C(C)(C)[C@@]1(C)N

| product | reaction energy (kcal/mol) | kind |
|---|---|---|
| C=C(N)C(C)(C)CCC | -9.1 ± 0.6 |  |

Reactions of C/C(=C/C=O)CC(C)(N)N

| product | reaction energy (kcal/mol) | kind |
|---|---|---|
| CC(/C=C\O)=C/C(C)(N)N | 11.4 ± 0.7 | [1,5] hydrogen shift |
| C[C@]1(CC=O)C[C@](C)(N)N1 | 8.3 ± 0.7 |  |
| CC(=N)C/C(C)=C\C=O.N | 11.2 ± 0.7 | loss of ammonia |
| CC(=C/C=O)/C=C(\C)N.N | 11.0 ± 0.7 | loss of ammonia |
| CC1C=COCC(N)(N)C1 | 3.8 ± 0.7 |  |
| C=C(N)C/C(C)=C\C=O.N | 16.4 ± 0.7 | loss of ammonia |
| C.C/C(=C/C=O)CC(=N)N | 4.0 ± 0.7 | loss of methane |